Lowest calculated barriers found (gas phase, no zero-point energy; products apart; machine-learned potential, ±0.4 kcal/mol)

reaction, barrier, reaction energy (kcal/mol)
CSCC#C[SiH3]>>C=C=C[SiH3].C=S  46.4  31.3
CSCC#C[SiH3]>>C=C=C([SiH3])SC  65.5  2.9
CSCC#C[SiH3]>>C=C=C=[SiH2].CS  72.7  46.8
CSCC#C[SiH3]>>CSC=C=C=[SiH2].[H][H]  73.6  55.8